Calculated reactions, lowest barriers found (gas phase, no zero-point energy; reactants and products apart)

reactant: BrC1=CC=C=N1.C=C(O)C(C)=N
product: C/C([NH-])=C(\O)CC1(Br)C=CC#[N+]1
reaction energy: -84 ± 9 kJ/mol
barrier: 38 ± 10 kJ/mol


reactant: CCC(C)(C=S)CCCl
product: C=CCl.CC/C(C)=C\S
reaction energy: 100 ± 3 kJ/mol
barrier: 217 ± 3 kJ/mol

reactant: CCC(C)(C=S)CCCl
product: CC[C@@]1(C)S[C@H]1CCCl
reaction energy: -27 ± 3 kJ/mol
barrier: 243 ± 3 kJ/mol

reactant: CCC(C)(C=S)CCCl
product: C=C(CC)CCCl.C=S
reaction energy: 118 ± 3 kJ/mol
barrier: 287 ± 3 kJ/mol

reactant: CCC(C)(C=S)CCCl
product: C[C@@H]1CC[C@@]1(C)C=S.Cl
reaction energy: 76 ± 3 kJ/mol
barrier: 355 ± 3 kJ/mol


reactant: C1=CC2=CN2C1.C=C(N)N
product: N=C(N)CC1CCN2C=C12
reaction energy: -153 ± 3 kJ/mol
barrier: 140 ± 3 kJ/mol